Computed reactions and their energies (gas phase, no zero-point energy; reactants and products apart)

{"reactant": "CN1C(Br)C1(Cl)Cl", "reactions_kcal_mol": [{"product": "C/N=C/C(Cl)(Cl)Br", "reaction_energy": -11.3, "error": 0.5}, {"product": "C/N=C(\\Cl)C(Cl)Br", "reaction_energy": -22.4, "error": 0.5}, {"product": "C=NC(Cl)(Cl)CBr", "reaction_energy": -18.7, "error": 0.5}, {"product": "C/N=C(\\Br)C(Cl)Cl", "reaction_energy": -22.0, "error": 0.5}, {"product": "CBr.ClC1(Cl)C=N1", "reaction_energy": 22.7, "error": 0.5, "type": "loss of bromomethane"}]}

* * *

{"reactant": "C=CO[C@H](O)N(C)[C@@](C)(O)S", "reactions_kcal_mol": [{"product": "CC=O.CN(C=O)C(C)(O)S", "reaction_energy": -14.5, "error": 0.8, "type": "loss of acetaldehyde"}, {"product": "C=COC(O)[NH+](C)C(C)(O)[S-]", "reaction_energy": 12.4, "error": 0.8, "type": "[1,3] hydrogen shift"}]}

* * *

{"reactant": "C[C@H](N)[C@H](N)F", "reactions_kcal_mol": [{"product": "CC(N)C=N.F", "reaction_energy": 17.3, "error": 0.4, "type": "loss of hydrogen fluoride"}, {"product": "C.N=CC(N)F", "reaction_energy": 19.8, "error": 0.4, "type": "loss of methane"}, {"product": "CCN.N=CF", "reaction_energy": 23.9, "error": 0.4}]}

* * *

{"reactant": "CC1=CC1[SiH3].CC1[C]N=CC1", "reactions_kcal_mol": [{"product": "CC1=C[C@]1([SiH3])[C@@H]1N=CC[C@H]1C", "reaction_energy": -90.9, "error": 2.1, "type": "addition"}]}

* * *

{"reactant": "C[C@]1(F)[C@@H](N)[C@H](N)[Si@]1(C)Cl", "reactions_kcal_mol": [{"product": "C[C@](F)(/C=C\\N)[Si@](C)(N)Cl", "reaction_energy": -31.3, "error": 0.7}, {"product": "C=[Si](Cl)[C@@H](N)[C@H](N)[C@H](C)F", "reaction_energy": 30.4, "error": 0.7}, {"product": "C[C@](F)(C=N)[Si@@](C)(Cl)CN", "reaction_energy": -2.2, "error": 0.7}]}

* * *

{"reactant": "CC[C@]1([C@@H](O)F)N[C@H]1C", "reactions_kcal_mol": [{"product": "CC[C@]1(C=O)N[C@H]1C.F", "reaction_energy": 11.4, "error": 0.6, "type": "loss of hydrogen fluoride"}, {"product": "C/C=N/[C@@H](CC)[C@@H](O)F", "reaction_energy": -11.1, "error": 0.6}]}